Calculated relative energies of isomers, kcal/mol (gas phase, no zero-point energy; best shapes found)

isomer,energy
CP(C=N)C(C)(O)F,0.0
C[C@@](O)(F)P1C[C@H]1N,1.2 ± 0.6
CC(O)(F)/P=C\CN,12.2 ± 0.6
C=P(=CN)C(C)(O)F,41.7 ± 0.6

isomer,energy
CSCNC(N)=O,0.0
CSC/N=C(\N)O,13.8 ± 0.5
NC1(O)CSCN1,14.3 ± 0.5
CSCNC(=N)O,16.7 ± 0.5
CSCOC(=N)N,21.2 ± 0.5

isomer,energy
O=C(O)CC[SiH2]c1ccc(F)cc1,0.0
OC(O)=CC[SiH2]c1ccc(F)cc1,25.7 ± 0.9
O=C1CC[SiH2][C@@H]2C=CC(F)=C[C@H]2O1,34.5 ± 0.9

isomer,energy
CN(C)[SiH](C)S(C)(=O)=O,0.0
CN(C)C[SiH2]S(C)(=O)=O,33.8 ± 0.7
CN(C)C[SiH]=S(C)(=O)O,68.1 ± 0.7
C=S(=O)(O)[SiH2]CN(C)C,78.6 ± 0.7

isomer,energy
C[SiH]1CO1,0.0
C[SiH2]C=O,9.1 ± 0.3
C/[SiH]=C/O,34.8 ± 0.3

isomer,energy
CC1=N[BH-]2CONOC2=[O+][SiH2]1,0.0
C/C([SiH3])=N\B1CONOC1=O,3.2 ± 0.8
CC(=[SiH2])NB1CONOC1=O,20.2 ± 0.8
C/C([SiH3])=N\[BH-](C#[O+])CON=O,22.8 ± 0.8

isomer,energy
NC(=O)[SiH2]CCO,0.0
N=C(O)[SiH2]CCO,12.0 ± 0.5
N/C(O)=[SiH]\CCO,40.8 ± 0.5

isomer,energy
CC(=O)O[SiH](C)S,0.0
C[C@@H]1OC[Si@H](S)O1,28.7 ± 0.5
CC(=O)OC[SiH2]S,47.2 ± 0.5
CC1(O)OC[SiH2]S1,59.2 ± 0.5
C=C(O)OC[SiH2]S,77.6 ± 0.5

isomer,energy
CCC(C)B(O)NC,0.0
CCC(C)N(C)BO,9.0 ± 0.6
CCC(C)BN(C)O,79.8 ± 0.6

isomer,energy
C=C1CN=C(C)O[SiH2]1,0.0
CC(=O)N1C=C[SiH2]C1,9.0 ± 0.6
C#C[Si@@H]1CN[C@H](C)O1,14.9 ± 0.6
C#C[SiH2]CNC(C)=O,32.0 ± 0.6
C#C[SiH2]C/N=C(\C)O,45.6 ± 0.6
C#C[SiH2]CNC(=C)O,58.0 ± 0.6